Lowest calculated barriers found (gas phase, no zero-point energy; reactants and products apart; ±0.4 kcal/mol)

# NC#CC=O
→ N=C=C=CO: barrier 46.4 kcal/mol, ΔE = 5.4 kcal/mol
→ N=C=C=C=O.[H][H]: barrier 68.8 kcal/mol, ΔE = 15.7 kcal/mol
→ NC=C=C=O: barrier 73.8 kcal/mol, ΔE = -14.3 kcal/mol
→ N=C=CC=O: barrier 75.2 kcal/mol, ΔE = -16.1 kcal/mol
→ C#CN.[C-]#[O+]: barrier 81.4 kcal/mol, ΔE = 2.9 kcal/mol

---

# CC(C)CC(=O)N=[N+]=[N-].N
→ CC(C)CC(N)=O.[N-]=[N+]=N: barrier 31.2 kcal/mol, ΔE = -2.6 kcal/mol
→ CC(C)CC(N)(O)N=[N+]=[N-]: barrier 38.3 kcal/mol, ΔE = 1.6 kcal/mol